Lowest calculated barriers found (electronic energies, gas phase; reactants and products apart; closed-shell steps only)

From CCC[C@@H]1C[C@]1(C)O
  C=C(CCC)C(C)O   reaction energy -6 ± 1 kcal/mol, barrier 68 ± 1 kcal/mol
  C=C(O)CCCCC   reaction energy -9 ± 1 kcal/mol, barrier 72 ± 2 kcal/mol
  CC/C=C/C(C)(C)O   reaction energy -9 ± 1 kcal/mol, barrier 74 ± 1 kcal/mol
  C=C1CC1CCC.O   reaction energy 25 ± 1 kcal/mol, barrier 78 ± 1 kcal/mol  (loss of water)

* * *

From CCC(C)(C)C#CCO
  C=C.CC(C)=C=CCO   reaction energy 25 ± 1 kcal/mol, barrier 59 ± 1 kcal/mol  (loss of ethylene)
  C#CC(C)(C)CC.C=O   reaction energy 20 ± 1 kcal/mol, barrier 89 ± 1 kcal/mol  (loss of formaldehyde)
  C#CCO.C=C(C)CC   reaction energy 27 ± 1 kcal/mol, barrier 101 ± 1 kcal/mol

* * *

From C#CC1(S)CO1.NBC(O)O
  NB(/C=C/C1(S)CO1)C(O)O   reaction energy -51 ± 1 kcal/mol, barrier 29 ± 1 kcal/mol  (addition)
  C=C(O[C@@H](O)BN)[C@]1(S)CO1   reaction energy -34 ± 1 kcal/mol, barrier 52 ± 1 kcal/mol  (addition)
  OC(O)BNCC1=C(S)OC1   reaction energy -32 ± 1 kcal/mol, barrier 83 ± 2 kcal/mol

* * *

From B/C=C(\O)CC(=C)OCF
  BC=C=O.C=C(C)OCF   reaction energy 7 ± 1 kcal/mol, barrier 34 ± 1 kcal/mol
  O=C1C[BH2-]C/C(=[O+]\CF)C1   reaction energy -8 ± 1 kcal/mol, barrier 46 ± 1 kcal/mol
  C[C-](CC1=CB[OH+]1)OCF   reaction energy 64 ± 1 kcal/mol, barrier 69 ± 1 kcal/mol
  B[C@@H]1CC(OCF)=C[C@@H]1O   reaction energy 0 ± 1 kcal/mol, barrier 70 ± 1 kcal/mol
  BC[C@@]1(O)CC(=C)O[C@@H]1F   reaction energy -9 ± 1 kcal/mol, barrier 74 ± 1 kcal/mol
  B/C=C(\O)CC(=O)CCF   reaction energy -16 ± 1 kcal/mol, barrier 76 ± 1 kcal/mol  ([1,3] shift of a group)
  B/C=C(\O)CC#C.OCF   reaction energy 33 ± 1 kcal/mol, barrier 90 ± 1 kcal/mol

* * *

From CC1SCCP1C
  C=CP(C)CCS   reaction energy 22 ± 1 kcal/mol, barrier 67 ± 1 kcal/mol
  C=CP(C)C(C)S   reaction energy 21 ± 1 kcal/mol, barrier 77 ± 1 kcal/mol
  C=PCCSCC   reaction energy 28 ± 1 kcal/mol, barrier 94 ± 1 kcal/mol

* * *

From [NH2+]=C(CO)O[BH2-]O
  BO.N/C(O)=C\O   reaction energy 37 ± 1 kcal/mol, barrier 73 ± 1 kcal/mol
  N/C(=C/O)O[BH2-][OH2+]   reaction energy 26 ± 1 kcal/mol, barrier 80 ± 1 kcal/mol

* * *

From BC(CC)NN
  CC[BH2-]/C=[NH+]\N   reaction energy 0 ± 1 kcal/mol, barrier 11 ± 1 kcal/mol  ([1,2] shift of a group)
  [BH3-]C(C)/C=[NH+]/N   reaction energy 9 ± 1 kcal/mol, barrier 18 ± 1 kcal/mol
  [BH3-]C(CC)[NH+]=N   reaction energy 20 ± 1 kcal/mol, barrier 46 ± 1 kcal/mol  ([1,4] hydrogen shift)

* * *

From O=c1[nH]cc(O)o1.OC1=NCC1
  O=C1N[C@@H]([C@@]2(O)CCN2)C(=O)O1   reaction energy -40 ± 1 kcal/mol, barrier 4 ± 1 kcal/mol  (addition)
  O=C1NC[C@@](O)([C@@]2(O)CC=N2)O1   reaction energy -22 ± 1 kcal/mol, barrier 35 ± 1 kcal/mol  (addition)
  O=C1N[C@@H]([C@]2(O)CC=N2)[C@H](O)O1   reaction energy -19 ± 1 kcal/mol, barrier 41 ± 1 kcal/mol  (addition)
  O=C1N[C@@H](N2CC=C2O)[C@H](O)O1   reaction energy -8 ± 1 kcal/mol, barrier 46 ± 1 kcal/mol  (addition)